Computed reactant, transition state and product (electronic energies, gas phase; machine-learned potential, ±0.6 kcal/mol)

C#CC/C=C/CS → C=C1CC1/C=C/S

Start (Å)
C -0.05 0.37 0.32
C -0.28 -0.86 -0.12
C -0.03 -2.09 0.69
S -1.55 -3.01 1.07
C -0.33 1.61 -0.48
C 0.85 2.47 -0.60
C 1.84 3.16 -0.68
H 0.35 0.52 1.32
H -0.68 -1.01 -1.12
H 0.66 -2.77 0.19
H 0.40 -1.84 1.65
H -1.83 -3.38 -0.18
H -1.12 2.19 -0.00
H -0.68 1.34 -1.47
H 2.70 3.77 -0.75

Saddle point (Å), 53.1 kcal/mol above the start
C -0.83 0.64 0.83
C -0.88 -0.56 0.18
C 0.18 -1.47 0.43
S 0.28 -3.08 -0.32
C -0.76 1.91 0.05
C 0.62 1.56 -0.38
C 1.52 0.69 -0.55
H -0.30 0.67 1.78
H -1.37 -0.61 -0.79
H 1.12 -0.55 -0.13
H 0.59 -1.50 1.43
H -0.16 -2.71 -1.53
H -0.82 2.83 0.63
H -1.43 1.95 -0.81
H 2.49 0.68 -1.01

Product (Å), 2.2 kcal/mol from the start
C -0.03 0.42 0.61
C -0.51 -0.85 0.02
C -0.72 -1.96 0.74
S -1.28 -3.51 0.16
C -0.55 1.75 0.02
C 0.82 1.31 -0.19
C 2.00 1.49 -0.77
H 0.12 0.41 1.68
H -0.67 -0.86 -1.05
H 2.79 0.77 -0.65
H -0.55 -1.96 1.81
H -1.37 -3.17 -1.13
H -0.74 2.55 0.72
H -1.25 1.69 -0.80
H 2.19 2.37 -1.36

Bond lengths, start to saddle to product (Å; atoms in order): C3–H10 1.09, 1.43, 4.66; C1–C6 2.46, 2.10, 1.47; C7–H10 6.11, 1.37, 1.08


C[C@@]1(Br)C[C@H]1F → C=C(Br)C(C)F

Start (Å)
C 0.22 -1.23 0.81
C 0.34 -0.21 -0.28
Br 1.66 -0.65 -1.61
C -0.88 0.53 -0.77
C 0.18 1.24 0.01
F -0.11 1.60 1.29
H 1.18 -1.40 1.29
H -0.14 -2.17 0.40
H -0.49 -0.88 1.56
H -1.79 0.31 -0.24
H -0.98 0.76 -1.82
H 0.83 1.96 -0.48

Saddle point (Å), 70.0 kcal/mol above the start
C 0.19 -1.46 0.05
C 0.97 -0.27 -0.11
Br 2.82 -0.28 -0.25
C -1.21 0.68 0.21
C 0.20 0.99 -0.19
F 0.77 1.97 0.63
H 0.70 -2.29 0.55
H -0.39 -1.81 -0.80
H -0.79 -0.84 0.53
H -1.46 0.94 1.24
H -1.99 0.82 -0.52
H 0.21 1.41 -1.20

Product (Å), -8.8 kcal/mol from the start
C 0.54 -1.60 0.39
C 1.00 -0.43 -0.03
Br 2.84 -0.21 -0.39
C -1.29 0.65 -0.03
C 0.19 0.81 -0.28
F 0.66 1.82 0.56
H 1.19 -2.45 0.52
H -0.52 -1.73 0.59
H -1.73 -0.06 -0.72
H -1.47 0.32 0.99
H -1.77 1.62 -0.17
H 0.37 1.15 -1.30

Bond lengths, start to saddle to product (Å; atoms in order): C1–H9 1.09, 1.25, 2.96; C2–C4 1.51, 2.40, 2.53; C4–H9 2.75, 1.61, 1.09


C=C=C(N=N)C(=O)OCC → CC#CC(=O)OCC.N#N (loss of nitrogen)

Start (Å)
C 0.49 -1.85 2.45
C 0.66 -1.49 1.21
C 0.93 -1.18 -0.04
N 1.70 -2.06 -0.89
N 1.58 -3.28 -0.73
C 0.57 0.13 -0.67
O 0.83 0.41 -1.81
O -0.07 0.92 0.20
C -0.48 2.20 -0.33
C -1.76 2.08 -1.13
H -0.41 -2.36 2.76
H 1.24 -1.62 3.19
H 0.87 -3.50 0.00
H 0.33 2.60 -0.94
H -0.61 2.82 0.55
H -1.60 1.45 -2.01
H -2.07 3.06 -1.46
H -2.55 1.65 -0.52

Saddle point (Å), 8.1 kcal/mol above the start
C 0.50 -2.62 2.03
C 0.35 -1.46 1.34
C 0.66 -0.99 0.18
N 1.48 -2.09 -0.70
N 1.71 -3.16 -0.25
C 0.46 0.26 -0.56
O 0.78 0.42 -1.71
O -0.12 1.18 0.21
C -0.42 2.43 -0.44
C -1.72 2.35 -1.21
H -0.35 -3.28 2.14
H 1.23 -2.66 2.84
H 1.27 -3.26 0.85
H 0.41 2.69 -1.09
H -0.48 3.15 0.37
H -1.64 1.62 -2.01
H -1.95 3.32 -1.64
H -2.53 2.06 -0.54

Product (Å), -61.2 kcal/mol from the start
C 0.59 -2.93 2.14
C 0.44 -1.74 1.32
C 0.33 -0.75 0.64
N 2.35 -2.73 -2.06
N 2.09 -3.26 -1.14
C 0.22 0.39 -0.25
O 0.57 0.37 -1.40
O -0.31 1.45 0.38
C -0.48 2.62 -0.44
C -1.75 2.54 -1.25
H -0.38 -3.32 2.42
H 1.14 -2.70 3.05
H 1.14 -3.70 1.59
H 0.40 2.73 -1.08
H -0.51 3.44 0.27
H -1.69 1.72 -1.97
H -1.90 3.47 -1.80
H -2.60 2.38 -0.60

Changing bonds at start, saddle and product (Å; atoms numbered as listed): C3–N4 1.45, 1.63, 3.91; N5–H13 1.04, 1.19, 2.93; C1–H13 2.97, 1.55, 1.09